Calculated reactions (electronic energies, gas phase; products apart; closed-shell steps only; machine-learned potential)

FCc1cc([SiH3])[nH:1][n:2]1>>FCc1cc([SiH3])[n:1][nH:2]1
broken N1-H3; formed N2-H3
activation energy 217 ± 2 kJ/mol, ΔE 8 ± 2 kJ/mol

FCc1c[c:1]([SiH3])[nH:2]n1>>FCC1=C[CH:1]([SiH3])[N:2]=N1
broken N2-H3; formed C1-H3
activation energy 223 ± 2 kJ/mol, ΔE 102 ± 2 kJ/mol

FCc1n[nH][c:2]([SiH3:3])[cH:1]1>>FCc1n[nH][cH:2][c:1]1[SiH3:3]
broken C1-H4, C2-Si3; formed C1-Si3, C2-H4
activation energy 341 ± 2 kJ/mol, ΔE -9 ± 2 kJ/mol

---

COCc1cc([Si](C)(C)C)[n:2][nH:1]1>>COCc1cc([Si](C)(C)C)[nH:2][n:1]1
broken N1-H3; formed N2-H3
activation energy 209 ± 4 kJ/mol, ΔE -6 ± 4 kJ/mol

C[Si](C)(C)c1n[nH]c([CH2:2][O:3][CH3:4])[cH:1]1>>C[Si](C)(C)C1=NNC(=[CH2:2])[CH2:1]1.[O:3]=[CH2:4]
broken C2-O3, C4-H5; formed C1-H5
activation energy 267 ± 4 kJ/mol, ΔE 141 ± 4 kJ/mol

---

COCc1cc([OH:2])[n:1][nH]1>>COCc1cc(=[O:2])[nH:1][nH]1
broken O2-H3; formed N1-H3
activation energy 224 ± 3 kJ/mol, ΔE 25 ± 3 kJ/mol

COC[c:1]1cc(O)n[nH:2]1>>COC[CH:1]1C=C(O)N=[N:2]1
broken N2-H3; formed C1-H3
activation energy 224 ± 3 kJ/mol, ΔE 119 ± 3 kJ/mol

COCc1cc(O)[n:2][nH:1]1>>COCc1cc(O)[nH:2][n:1]1
broken N1-H3; formed N2-H3
activation energy 230 ± 3 kJ/mol, ΔE 16 ± 3 kJ/mol

COCc1[nH]nc([OH:2])[cH:1]1>>COCC1=[NH+]N=C([O-:2])[CH2:1]1
broken O2-H3; formed C1-H3
activation energy 329 ± 3 kJ/mol, ΔE 95 ± 3 kJ/mol

---

O=[N+]([O-])c1cc[nH:1][n:2]1>>O=[N+]([O-])c1cc[n:1][nH:2]1
broken N1-H3; formed N2-H3
activation energy 222 ± 2 kJ/mol, ΔE 0 ± 2 kJ/mol

[O-][N+:2]([c:1]1cc[nH]n1)=[O:3]>>O=[N:2][O:3][c:1]1cc[nH]n1
broken C1-N2; formed C1-O3
activation energy 274 ± 2 kJ/mol, ΔE -7 ± 2 kJ/mol

O=[N+]([O-])c1[cH:1]c[nH:2][n:3]1>>O=[N+]([O-])C1=[N:3][CH:1]1C=[NH:2]
broken N2-N3; formed C1-N3
activation energy 340 ± 9 kJ/mol, ΔE 230 ± 2 kJ/mol

O=[N+:2](c1cc[nH][n:1]1)[O-:3]>>O=[N+:2]=c1cc[nH][n:1]1[O-:3]
broken N2-O3; formed N1-O3
activation energy 388 ± 2 kJ/mol, ΔE 160 ± 2 kJ/mol

O=[N+:3](c1c[cH:1][nH:2]n1)[O-:4]>>O=[N:3]/C(=C/[CH:1]=[O:4])N=[NH:2]
broken C1-N2, N3-O4; formed C1-O4
activation energy 606 ± 9 kJ/mol, ΔE 153 ± 2 kJ/mol

---

CSc1cc[n:2][nH:1]1>>CSc1cc[nH:2][n:1]1
broken N1-H3; formed N2-H3
activation energy 201 ± 2 kJ/mol, ΔE -6 ± 2 kJ/mol

CS[c:1]1ccn[nH:2]1>>CS[CH:1]1C=CN=[N:2]1
broken N2-H3; formed C1-H3
activation energy 235 ± 2 kJ/mol, ΔE 115 ± 2 kJ/mol

CSc1c[cH:3][n:2][nH:1]1>>CSC(C=[C:3]=[NH:2])=[NH:1]
broken N1-N2, C3-H4; formed N2-H4
activation energy 364 ± 2 kJ/mol, ΔE 92 ± 2 kJ/mol

---

O=C(O)c1cc(-c2ccc([NH2:2])[cH:1]c2)n[nH]1>>O=C(O)c1cc(C2=C[CH2:1]C(=[NH:2])C=C2)n[nH]1
broken N2-H3; formed C1-H3
activation energy 338 ± 4 kJ/mol, ΔE 114 ± 4 kJ/mol

---

CC(=O)Nc1c[c:1](Br)[nH:2]n1>>CC(=O)NC1=C[CH:1](Br)[N:2]=N1
broken N2-H3; formed C1-H3
activation energy 227 ± 3 kJ/mol, ΔE 103 ± 3 kJ/mol

O=[C:2]([NH:1]c1cc(Br)[nH]n1)[CH3:3]>>O=[C:2]=[N:1]c1cc(Br)[nH]n1.[CH4:3]
broken N1-H4, C2-C3; formed C3-H4
activation energy 362 ± 3 kJ/mol, ΔE 72 ± 3 kJ/mol

CC(=O)[NH:2]c1n[nH]c(Br)[cH:1]1>>C/C([O-])=[N:2]\C1=N[NH+]=C(Br)[CH2:1]1
broken N2-H3; formed C1-H3
activation energy 391 ± 3 kJ/mol, ΔE 186 ± 3 kJ/mol

---

CN(C)c1cc[n:2][nH:1]1>>CN(C)c1cc[nH:2][n:1]1
broken N1-H3; formed N2-H3
activation energy 193 ± 2 kJ/mol, ΔE -10 ± 2 kJ/mol

CN(C)[c:1]1ccn[nH:2]1>>CN(C)[CH:1]1C=CN=[N:2]1
broken N2-H3; formed C1-H3
activation energy 227 ± 2 kJ/mol, ΔE 124 ± 2 kJ/mol

CN(C)c1c[cH:3][n:2][nH:1]1>>CN(C)C(C=[C:3]=[NH:2])=[NH:1]
broken N1-N2, C3-H4; formed N2-H4
activation energy 357 ± 2 kJ/mol, ΔE 70 ± 2 kJ/mol